Computed reactions and barriers (electronic energies, gas phase; products apart)

CCC[C:1]#C[CH2:2][Br:3] → CCC[C:1](=C=[CH2:2])[Br:3] ([1,3] shift of a group): broken C2–Br3; formed C1–Br3; ΔE = 2 ± 2 kJ/mol, barrier 218 ± 9 kJ/mol

CC[CH2:1]C#C[CH2:2][Br:3] → CC[CH:1]=C=C=[CH2:2].[BrH:3] (loss of hydrogen bromide): broken C1–H4, C2–Br3; formed Br3–H4; ΔE = 112 ± 2 kJ/mol, barrier 230 ± 2 kJ/mol

BrC[C:4]#C[CH2:3][CH2:2][CH3:1] → BrC[CH:4]=C=[CH2:3].[CH2:1]=[CH2:2] (loss of ethylene): broken C1–H5, C2–C3; formed C4–H5; ΔE = 113 ± 2 kJ/mol, barrier 250 ± 2 kJ/mol